[1,4] hydrogen shift, calculated (gas phase, no zero-point energy; closed-shell steps only)

reaction energy, barrier in kJ/mol
CC1(C)CCB(N)C(CS)=N1>>CC1(C)CCB(N)C(C[S-])=[NH+]1  44 ± 3  46 ± 3
CN1CC(C)(C)N(O)C1=O>>C[N+]1=C(O)N([O-])C(C)(C)C1  90 ± 3  98 ± 3
C/N=C(\N=S)C(C)C>>C=N/C(=[NH+]/[S-])C(C)C  -55 ± 9  112 ± 9
C=C1O/[B-](=C/N)C(C)=[O+]1>>C=C1OB(C=N)C(C)O1  -77 ± 3  137 ± 3
CCOC([SiH3])=C=S>>C/C=[O+]/C([SiH3])=C/[S-]  107 ± 9  155 ± 2
C=C=C1CCC(C=O)=N1>>C#CC1=[NH+]/C(=C/[O-])CC1  89 ± 3  353 ± 9